Isomers by computed energy, kcal/mol (gas phase, no zero-point energy; best shapes found; ±0.6 kcal/mol)

isomer,energy
C=C/C=C(/C)C(N)=O,0.0
C[C@]12C[C@H]1COC2=N,10.9
CC1=C(N)OC=CC1,11.5
CC1=CC[C@H]2O[C@@]12N,21.9
CC(=C=N)CCC=O,27.0
CC(=C=N)C/C=C\O,34.4